Computed reactions and their energies (gas phase, electronic energies; products in contact; from a machine-learned potential)

reaction, reaction energy (kcal/mol)
C=CCC([O-])[Si](C)(C)C >> [CH-]=CCC(O)[Si](C)(C)C  20.3 ± 0.6
C=CCC([O-])[Si](C)(C)C >> C=[C-]CC(O)[Si](C)(C)C  22.1 ± 0.6
C=CCC([O-])[Si](C)(C)C >> C[Si](C)(C)C1C[CH-]CO1  23.7 ± 0.6
C=CCC([O-])[Si](C)(C)C >> C=C[CH-]C(O)[Si](C)(C)C  6.0 ± 0.6
C=C(CC([O-])N(C)C)SC >> [CH-]=C(CC(O)N(C)C)SC  18.8 ± 0.7
C=C(CC([O-])N(C)C)SC >> C=C([CH2-])SC.CN(C)C=O  5.6 ± 0.7
C=C(CC([O-])N(C)C)SC >> CS[C-]1COC(N(C)C)C1  17.6 ± 0.7
C=C(CC([O-])N(C)C)SC >> C=C([CH-]C(O)N(C)C)SC  11.0 ± 0.7
C=C(CC([O-])N(C)C)SC >> C=C1CC(N(C)C)O1.C[S-]  8.9 ± 0.7
C=C(CC([O-])N(C)C)SC >> C=C(OC([CH2-])N(C)C)SC  42.5 ± 0.7
C=C(CC([O-])C=O)c1ccc(N)cc1 >> Nc1ccc([C-]2COC(C=O)C2)cc1  14.7 ± 1.0
C=C(CC([O-])C=O)c1ccc(N)cc1 >> C=C(CC(O)[C-]=O)c1ccc(N)cc1  20.5 ± 1.0
C=C(CC([O-])C=O)c1ccc(N)cc1 >> C=C([O-])c1ccc(N)cc1.C=CC=O  2.2 ± 1.0
C=C(CC([O-])C(C)C)C(=O)O >> CC(C)C1C/C(=C(\[O-])O)CO1  -11.8 ± 0.5
C=C(CC([O-])C(C)C)C(=O)O >> CC(C)C1C/C(=C(/[O-])O)CO1  -11.4 ± 0.5
C=C(CC([O-])C(C)C)C(=O)O >> [CH-]=C(CC(O)C(C)C)C(=O)O  8.4 ± 0.5
C=C(CC([O-])C(C)C)C(=O)O >> C=C(CC(O)[C-](C)C)C(=O)O  29.9 ± 0.5